Computed reactant, transition state and product (gas phase, no zero-point energy; from a machine-learned potential, ±0.6 kcal/mol)

C/C=C(/C)COCN → C=C(C)CC.NC=O

Start (Å)
C 1.503 -0.677 -1.591
C 0.021 -0.467 -1.590
C -0.818 -0.555 -0.550
C -2.285 -0.276 -0.701
C -0.383 -0.914 0.844
O -0.585 0.165 1.758
C 0.280 1.250 1.533
N 1.659 0.888 1.792
H 1.917 -0.760 -0.589
H 1.998 0.158 -2.090
H 1.768 -1.577 -2.149
H -0.415 -0.215 -2.553
H -2.874 -1.161 -0.455
H -2.595 0.513 -0.014
H -2.528 0.030 -1.717
H 0.655 -1.235 0.881
H -1.010 -1.719 1.227
H 0.215 1.585 0.493
H -0.100 2.036 2.185
H 2.294 1.501 1.300
H 1.872 0.931 2.778

Saddle point (Å), 47.1 kcal/mol above the start
C 1.531 -0.417 -1.299
C 0.091 -0.013 -1.112
C -0.874 -0.795 -0.454
C -2.328 -0.478 -0.680
C -0.482 -1.387 0.734
O -0.374 0.208 1.819
C 0.339 1.128 1.257
N 1.760 1.047 1.501
H 1.971 -0.815 -0.390
H 2.131 0.439 -1.602
H 1.598 -1.170 -2.086
H -0.291 0.631 -1.902
H -2.966 -1.159 -0.122
H -2.556 0.538 -0.346
H -2.592 -0.548 -1.734
H 0.544 -1.682 0.888
H -1.210 -1.884 1.356
H 0.240 0.937 -0.026
H -0.107 2.129 1.295
H 2.239 1.888 1.207
H 1.924 0.905 2.488

Product (Å), -18.3 kcal/mol from the start
C 1.351 -0.033 -1.777
C -0.119 0.016 -1.393
C -0.561 -0.970 -0.348
C -2.002 -0.850 0.050
C 0.252 -1.874 0.212
O -0.808 2.218 1.287
C 0.216 2.105 1.927
N 1.017 1.017 1.920
H 1.987 0.218 -0.929
H 1.557 0.684 -2.570
H 1.640 -1.020 -2.138
H -0.740 -0.137 -2.280
H -2.271 -1.570 0.821
H -2.198 0.157 0.421
H -2.648 -1.010 -0.814
H 1.291 -1.962 -0.071
H -0.119 -2.561 0.960
H -0.373 1.013 -1.024
H 0.596 2.911 2.572
H 1.799 0.971 2.542
H 0.725 0.184 1.427

Bond lengths, start to saddle to product (Å; atoms in order): C5–O6 1.43, 1.93, 4.36; C7–H18 1.09, 1.30, 3.20; C2–H18 2.93, 1.45, 1.09


CCc1cco[siH]1 → CCC1C=C[O+]=[Si-]1 ([1,2] hydrogen shift)

Start (Å)
C 0.532 -0.012 -2.047
C 0.468 0.972 -0.879
C -0.135 0.341 0.339
C 0.506 -0.711 1.054
C -0.170 -1.148 2.164
O -1.326 -0.519 2.447
Si -1.481 0.799 1.405
H 0.956 0.465 -2.930
H 1.149 -0.874 -1.798
H -0.464 -0.376 -2.297
H 1.477 1.332 -0.658
H -0.114 1.845 -1.174
H 1.463 -1.131 0.777
H 0.152 -1.887 2.880
H -2.881 0.980 0.997

Saddle point (Å), 14.0 kcal/mol above the start
C 0.407 0.025 -1.970
C 0.376 1.029 -0.822
C -0.084 0.453 0.480
C 0.444 -0.742 1.020
C -0.187 -1.086 2.189
O -1.186 -0.335 2.589
Si -1.417 1.110 1.598
H 0.749 0.499 -2.887
H 1.074 -0.808 -1.752
H -0.589 -0.381 -2.146
H 1.380 1.430 -0.655
H -0.254 1.880 -1.086
H 1.225 -1.349 0.584
H 0.050 -1.940 2.809
H -1.856 0.288 0.328

Product (Å), -6.3 kcal/mol from the start
C 0.680 0.246 -1.920
C 0.164 0.986 -0.692
C -0.720 0.111 0.214
C 0.012 -1.009 0.896
C -0.087 -0.996 2.226
O -0.848 0.011 2.794
Si -1.509 1.068 1.680
H 1.319 0.887 -2.526
H 1.260 -0.632 -1.638
H -0.152 -0.089 -2.542
H 1.012 1.361 -0.112
H -0.404 1.862 -1.014
H 0.586 -1.764 0.379
H 0.356 -1.679 2.934
H -1.539 -0.288 -0.403

Bond lengths, start to saddle to product (Å; atoms in order): Si7–H15 1.47, 1.58, 2.49; C3–H15 2.90, 1.79, 1.10


C[C@@H]1OC2=C(N)[C@]1(C)C2 → C[C@@H]1O[C@]2([C]N)C[C@]12C ([1,2] shift of a group)

Start (Å)
C -0.111 0.988 1.954
C -0.265 0.827 0.465
O -1.696 0.799 0.079
C -1.660 -0.379 -0.715
C -0.487 -0.280 -1.543
N -0.231 0.717 -2.439
C 0.211 -0.528 -0.189
C 1.662 -0.903 -0.038
C -0.998 -1.424 0.176
H -0.542 0.149 2.496
H 0.946 1.072 2.214
H -0.611 1.899 2.277
H 0.203 1.665 -0.056
H 0.569 0.616 -3.037
H -1.031 1.131 -2.890
H 1.931 -1.000 1.014
H 2.304 -0.140 -0.483
H 1.864 -1.853 -0.530
H -1.306 -1.447 1.216
H -0.951 -2.416 -0.261

Saddle point (Å), 3.9 kcal/mol above the start
C -0.180 1.011 1.940
C -0.263 0.797 0.455
O -1.675 0.741 -0.020
C -1.467 -0.440 -0.756
C -0.411 -0.382 -1.686
N -0.200 0.781 -2.382
C 0.219 -0.580 -0.128
C 1.675 -0.942 -0.047
C -0.948 -1.485 0.205
H -0.656 0.204 2.492
H 0.866 1.076 2.241
H -0.667 1.947 2.208
H 0.224 1.610 -0.084
H 0.335 0.715 -3.227
H -0.948 1.459 -2.419
H 1.997 -0.989 0.997
H 2.273 -0.192 -0.566
H 1.848 -1.908 -0.512
H -1.356 -1.450 1.206
H -0.866 -2.482 -0.209

Product (Å), -30.9 kcal/mol from the start
C -0.304 1.098 2.148
C 0.069 0.881 0.707
O -1.078 0.904 -0.191
C -0.635 -0.336 -0.796
C -0.607 -0.566 -2.219
N -1.149 0.448 -2.854
C 0.496 -0.498 0.220
C 1.907 -0.937 0.013
C -0.677 -1.419 0.249
H -1.008 0.339 2.485
H 0.588 1.053 2.774
H -0.763 2.077 2.275
H 0.791 1.631 0.372
H -1.198 0.445 -3.856
H -1.516 1.263 -2.370
H 2.375 -1.193 0.965
H 2.495 -0.147 -0.455
H 1.942 -1.812 -0.632
H -1.443 -1.331 1.006
H -0.481 -2.411 -0.130

Bond lengths, start to saddle to product (Å; atoms in order): C5–C7 1.54, 1.69, 2.68; C4–C7 1.95, 1.80, 1.53